Computed reactions and barriers (gas phase, electronic energies; ±0.8 kcal/mol)

CC(=[O:1])[CH2:2][C@@:3]1(C)[Si@H:4](C)[C@@:5]1(N)S → CC([O:1][SiH:4](C)/[C:3](C)=[C:5](/N)S)=[CH2:2] (rearrangement): broken C2-C3, Si4-C5; formed O1-Si4; activation energy 30 kcal/mol   ΔE -38 kcal/mol

CC(=O)C[C@@]1(C)[Si@H](C)[C@@]1([NH2:1])[SH:2] → CC(=O)C[C@@]1(C)[Si@H](C)[C@@]1([NH3+:1])[S-:2] ([1,3] hydrogen shift): broken S2-H3; formed N1-H3; activation energy 32 kcal/mol   ΔE 18 kcal/mol

C[C@@]1(C[C:1](C)=[O:2])[C@](N)(S)[Si@H:3]1C → C[C@]12C[C@H:1](C)[O:2][Si@@:3]1(C)[C@@]2(N)S (rearrangement): broken Si3-H4; formed C1-H4, O2-Si3; activation energy 41 kcal/mol   ΔE -32 kcal/mol

C[Si@H]1[C@](C)([CH2:2][C:1](C)=O)[C@]1(N)[SH:3] → C[Si@H]1C(C)([CH3:2])[C@]1(N)[S:3][C:1](C)=O (rearrangement): broken C1-C2, S3-H4; formed C1-S3, C2-H4; activation energy 74 kcal/mol   ΔE -8 kcal/mol